Calculated reactions (electronic energies, gas phase; relative to separate molecules; closed-shell steps only; machine-learned potential, ±0.6 kcal/mol)

C[C@H](S)[C@H](C)[O:3][NH:2][CH3:1]>>C[C@H](S)[C@H](C)[OH:3].[CH2:1]=[NH:2]
broken C1–H4, N2–O3; formed O3–H4
barrier 60 kcal/mol

CN[O:1][C@@H:2](C)[C@H:3](C)S>>C/[CH:2]=[C:3](\C)S.CN[OH:1]
broken O1–C2, C3–H4; formed O1–H4
barrier 73 kcal/mol


N/C([O:3][NH:2][CH3:1])=[CH:4]/N>>NC(=[O:3])[CH2:4]N.[CH2:1]=[NH:2]
broken C1–H5, N2–O3; formed C4–H5
barrier 13 kcal/mol


C[CH:1]1C(O)=C[C:2]1(N)N>>C/[CH:1]=C(\O)C=[C:2](N)N
broken C1–C2
barrier 28 kcal/mol

C[CH:1]1C(O)=C[C:2]1(N)N>>C/[CH:1]=C(/O)C=[C:2](N)N
broken C1–C2
barrier 31 kcal/mol

CC1C(O)=C[C:1]1([NH2:2])[NH2:3]>>CC1C(O)=C[C:1]1=[NH:2].[NH3:3]
broken C1–N3, N2–H4; formed N3–H4
barrier 59 kcal/mol

C[CH:1]1C(O)=CC1(N)[NH2:2]>>C[C:1]1=C(O)[CH-]C1(N)[NH3+:2]
broken C1–H3; formed N2–H3
barrier 66 kcal/mol

CC1C([OH:1])=[CH:2]C1(N)N>>CC1C(=[O:1])[CH2:2]C1(N)N
broken O1–H3; formed C2–H3
barrier 68 kcal/mol

C[CH:1]1C(N)(N)C=[C:2]1[OH:3]>>C[CH2:1]C(N)(N)C=[C:2]=[O:3]
broken C1–C2, O3–H4; formed C1–H4
barrier 74 kcal/mol


C1=NC([SH:3])=[CH:4]C1.Fn1scc[c:2]1=[NH:1]>>FN1SC=C[C@@:2]1([NH2:1])[C@@H:4]1CC=NC1=[S:3]
broken S3–H5; formed N1–H5, C2–C4
barrier 8 kcal/mol

N=c1n(F)s[cH:2][cH:1]1.SC1=[CH:3]C[CH:4]=N1>>N=C1N(F)S[C@@H:2]2[C@H:1]1[C@@H:3]1C[C@H:4]2N=C1S
formed C1–C3, C2–C4
barrier 14 kcal/mol

Fn1scc[c:2]1=[NH:1].SC1=[CH:3]C[CH:4]=N1>>FN1SC=C[C@@:2]12[NH:1][C@@H:4]1C[C@H:3]2C(S)=N1
formed N1–C4, C2–C3
barrier 14 kcal/mol

Fn1scc[c:2]1=[NH:1].SC1=[CH:3]C[CH:4]=N1>>FN1SC=C[C@:2]12[NH:1][C@@H:3]1C[C@H:4]2N=C1S
formed N1–C3, C2–C4
barrier 17 kcal/mol


N#C[C@:1]1([Br:2])[C@@H:3]([NH2:4])[C@@H:5]1O>>N#C/[C:1]([CH:3]=[NH:4])=[CH:5]\O.[BrH:2]
broken C1–Br2, C3–C5, N4–H6; formed Br2–H6
barrier 25 kcal/mol

N[C@@H]1[C@@:2](Br)(C#[N:1])[C@H:3]1[OH:4]>>NC([C:2](Br)=C=[NH:1])[CH:3]=[O:4]
broken C2–C3, O4–H5; formed N1–H5
barrier 35 kcal/mol

N#C[C@]1(Br)[C@@H:1](N)[C@@H:2]1[OH:3]>>N#CC(Br)([CH2:1]N)[CH:2]=[O:3]
broken C1–C2, O3–H4; formed C1–H4
barrier 77 kcal/mol

N#C[C@]1(Br)[C@@H:1](N)[C@@H:2]1[OH:3]>>N#CC1(Br)[C:1](N)=[CH:2]1.[OH2:3]
broken C1–H4, C2–O3; formed O3–H4
barrier 77 kcal/mol


N#C[C:1]#C[O:2][N:3]=[C:4]1C=[CH:5]1>>N#C[C:1](=C=[O:2])/[CH:5]=C\[C:4]#[N:3]
broken O2–N3, C4–C5; formed C1–C5
barrier 11 kcal/mol